Computed reactions and their energies (gas phase, no zero-point energy; reactants and products apart; from a machine-learned potential, ±0.8 kcal/mol)

CSOC(C)=O.N=CC(N)NN

| product | reaction energy (kcal/mol) |
|---|---|
| CC(=O)/N=C\C(N)NN.CSO | 8.4 |
| C.CSOC(=O)NC(C=N)NN | -5.7 |